Isomers, calculated energies in kcal/mol (gas phase, no zero-point energy; best shapes found; from a machine-learned potential, ±0.6 kcal/mol)

isomer,energy
CC[C@]1(C)C[C@H](O)[C@@H](C)C1=S,0
CCC(C)(C)C(=S)C(C)C=O,12
CCC(=S)C(C)(CC)CC=O,15

isomer,energy
CC1CCCC=CN1[SiH3],0
C/C=C/CCC/C=N/[SiH3],12
C=CCCCC/C=N/[SiH3],17
C=CC/C=C\[NH+]([SiH3])[CH-]C,95

isomer,energy
OC1(C(F)F)PS1,0
OC(=S)C(F)(F)P,9
OC(SP)=C(F)F,17

isomer,energy
C=NCOC(=O)CC(C)OC,0
C/C=N/OC(=O)CC(C)OC,20
COC(C)CC(=O)ON1CC1,42
COC(C)/C=C(\O)ON1CC1,65

isomer,energy
CCOC1=C=C(C)CN1,0
C=C(C#COCC)CN,10
CC(=C=C1OC1C)CN,12

isomer,energy
C=CO/C=C(\N)C(C)=N,0
CC(=N)C(=N)[C@H]1O[C@H]1C,1
CC1=C(N)[C@H]2O[C@@H]2CN1,48